Calculated relative energies of isomers, kcal/mol (gas phase, electronic energies; best shapes found; from a machine-learned potential, ±0.6 kcal/mol)

C=C(CF)C(=S)C=O  0.0
C=C(CF)[C-]1C2O[S+]12  26.2
FCC1=C2SOC2C1  65.8

---

CCC1(S)NCCC1(F)F  0.0
CC[C@@]1(F)NC[C@@H](S)[C@H]1F  0.5
CC[C@@]1(F)NCC[C@@]1(F)S  1.4
CCNC(F)(CC)C(F)=S  14.6
CC[C@@]1(F)[NH2+]CC[C@@]1(F)[S-]  22.7
CC[C@@]1(F)[NH2+]C[CH-][C@@]1(F)S  68.9

---

C#CCOC(=O)CC(=O)O  0.0
C=C=COC(=O)CC(=O)O  0.5
C#CCO/C(O)=C/C(=O)O  8.5
O=C1CC(O)(O)C=C=CO1  23.0

---

BOC(C)OCC(F)(F)F  0.0
[BH3-]O/C(C)=[O+]\CC(F)(F)F  23.5
[BH3-]O/C(C)=[O+]\C(F)(F)CF  32.9
[BH3-][O+]1C(F)(F)COC1(C)F  37.0
[BH3-][OH+]C(=C)OCC(F)(F)F  57.5

---

CC[SiH2]C(C)(C#N)N(C)C=O  0.0
CN(C=O)C1(C)[SiH2]CCC1=N  1.6
CC[SiH2]C(C)=C=NO/C=N/C  72.4

---

COC1(C)C=CC(Br)=C1C  0.0
C=C1C(Br)=CCC1(C)OC  1.5
C=C/C(Br)=C1/CC1(C)OC  36.3

---

O=C(O)CC(=O)OF  0.0
O=C(C=C(O)O)OF  6.7
O=C(O)/C=C(\O)OF  7.4

---

C[C@H]1C[C@](C)(O)OB1S  0.0
C[C@@H]1BSO[C@@](C)(O)C1  53.0
CC(=O)CC(C)BSO  59.6
C/C(O)=C/C(C)BSO  71.1
C=C(O)CC(C)BSO  71.3
BSOC(C)(O)CC=C  81.2

---

F[C@@H]1N[C@H]2CCC[C@@H]1O2  0.0
CCC[C@@H]1OC=N[C@H]1F  4.7
N[C@@H](F)[C@@H]1CCC=CO1  7.4
O[C@H]1CCC=CN[C@H]1F  9.0
O[C@H]1CCCC=N[C@H]1F  9.9
O[C@@H]1CCC=C[C@H](F)N1  12.2
F[C@@H]1N[C@H]2CCC[C-]1[OH+]2  76.3

---

O=C1CCNCC1  0.0
CC1(O)CC=NC1  5.7
OC1=CCNCC1  10.5
C=NCCC(C)=O  13.9
C=NCCC(=C)O  23.6